Calculated relative energies of isomers, eV (gas phase, no zero-point energy; best shapes found; from a machine-learned potential, ±0.03 eV)

CC(C)CC(C)C=N < CCC(C=N)C(C)C < CC/C(=C/N)C(C)C < CC(C)[C@H]1[C@@H](C)[C@@H]1N
0.00, 0.03, 0.09, 0.45

N#C[Si@H]1CNC[C@H]1N=N < CNC[SiH](C#N)C=[N+]=[N-] < N=C1N=N[C@@H]2CNC[Si@H]12 < N=N[C@@H]1CN2C[Si@@H]1C2=N
0.00, 0.03, 0.51, 1.87